[1,4] shift of a group, calculated barrier and reaction energy (electronic energies, gas phase; closed-shell steps only)

(barrier, reaction energy; kcal/mol)
OC1=C(F)NC(SS)O1 | O[C@]1(S)O[C@@H]([S-])[NH+]=C1F | 42.7 ± 2.1 | 12.3 ± 0.6
S=NC1CSC1 | S=[N+]1CC1C[S-] | 52.3 ± 2.1 | 31.7 ± 2.0
CN(C=S)SS | C/[N+]([S-])=C\SS | 52.5 ± 0.5 | 19.9 ± 0.4
ClC1N=C[C]O1 | Clc1cnco1 | 53.7 ± 2.1 | -58.0 ± 0.4
O=C(F)C#CBO | [O+]#CC#C[BH-](O)F | 56.6 ± 0.5 | 21.9 ± 0.5
C=C1[BH2-][S+](C)C(CC)S1 | CCC1=[S+]C(CC)S[BH2-]1 | 74.1 ± 0.6 | -1.6 ± 0.6
NN1CC[SiH]1S | [CH2-][SiH](S)N1C[NH2+]1 | 84.6 ± 0.4 | 71.4 ± 0.4